Calculated barriers (gas phase, electronic energies; relative to separate molecules; from a machine-learned potential, ±0.7 kcal/mol)

product, barrier (kcal/mol)

**O.O=C(O)CCS(=O)(=O)Cl**
O=S(=O)(Cl)CCC(O)(O)O	42.3  (addition)
Cl.O=C(O)CCS(=O)(=O)O	44.8
O.O=S(=O)(Cl)CC=C(O)O	47.5  (hydrogen shift, carried by another molecule)

**CP(C)CS(=O)(=O)Cl.O**
CP(C)CS(=O)(=O)O.Cl	41.7
CP(C)CS(=O)(O)(O)Cl	48.5  (addition)

**NC(=O)CS(=O)(=O)Cl.O**
NC(O)(O)CS(=O)(=O)Cl	40.9  (addition)
Cl.NC(=O)CS(=O)(=O)O	59.9